Lowest calculated barriers found (electronic energies, gas phase; products apart)

{
  "reactant": "C=C1SN=C=C2OCC12",
  "reactions_kcal_mol": [
    {
      "product": "C=C([S-])C1C[O+]=C1C#N",
      "reaction_energy": -6.8,
      "barrier": 4.9,
      "error": 2.1,
      "type": "ring opening"
    }
  ]
}

{
  "reactant": "CB[C@@](Cl)(CC)[C@@H](C)S",
  "reactions_kcal_mol": [
    {
      "product": "C=C(Cl)C(C)S.CBC",
      "reaction_energy": 23.8,
      "barrier": 49.6,
      "error": 0.6
    },
    {
      "product": "CBS[C@H](C)[C@H](Cl)CC",
      "reaction_energy": -23.3,
      "barrier": 50.9,
      "error": 0.6
    },
    {
      "product": "CC[BH-]1[SH+]C(C)C1(C)Cl",
      "reaction_energy": 0.6,
      "barrier": 121.8,
      "error": 0.6
    }
  ]
}